Calculated relative energies of isomers, kJ/mol (gas phase, no zero-point energy; best shapes found)

N/C(C=O)=N\CC=O  0
O=CC1=NCCON1  160 ± 2
[O-]/C=C1/N=CCO[NH2+]1  293 ± 2

---

NC(=C=S)C=O  0
O=CNC#CS  44 ± 2
O/C=[NH+]\C#C[S-]  119 ± 2
OC1NC1=C=S  150 ± 2
[NH-]/C(C#[S+])=C/O  229 ± 9

---

CNC(=N)NCO  0
C/N=C(/N)NCO  23 ± 2
C/N=C(/[NH3+])[N-]CO  158 ± 2

---

NCC(O)(S)CC=O  0
NCC(=S)CC(O)O  7 ± 2
CC(O)OC(=S)CN  9 ± 2
NC[C@]1(S)C[C@@H](O)O1  47 ± 2

---

CNC1=CNCC(=O)C1  0
C/N=C(\C=N)CC(C)=O  20 ± 3
C=C1CC(C=N)(NC)O1  99 ± 3

---

C=[NH+][BH-](C)P(C)N  0
CB(CN)P(C)N  5 ± 2
C[BH-](CN)CP=[NH2+]  115 ± 2

---

CCCC(C)(C=C=N)C(=O)O  0
CCCC(C)(C#CN)C(=O)O  49 ± 3
CCCC1(C)C(=C=N)C1(O)O  181 ± 3

---

OOCCOC=S  0
C1COOSCO1  44 ± 2
[O-][OH+]CCOC=S  161 ± 2

---

C=C1CN=C(C)N1CC  0
CCN1[C]CC/C1=N/C  187 ± 3
C#CN(CC)/C(C)=N\C  207 ± 3
C#CN(CC)C(=C)NC  222 ± 3

---

C[C@H]1C[C@@H]2CC[C@@]1(C)C2  0
C=C1CCC(CCC)C1  60 ± 2
CC[C@H]1[C@H]2CC[C@]1(C)C2  89 ± 2
C=C(C)C/C=C/CCC  120 ± 2
CC1C[C@H]2CC[C@H](C1)C2  348 ± 2